Partners for CC#CC(C)=C=O: lowest calculated barriers found (gas phase, electronic energies; relative to separate molecules; from a machine-learned potential)

| partner | products | barrier (kcal/mol) | reaction energy (kcal/mol) |
|---|---|---|---|
| ammonia | CC#C/C(C)=C(\[NH3+])[O-] | 0.6 ± 0.6 | -1.3 ± 0.6 |
| ozone | CC#CC1(C)OOOC1=O | 4.0 ± 0.4 | -70.2 ± 0.5 |
| dimethylborane | CB(C)C(C)=C=C(C)C=O | 6.7 ± 0.7 | -43.3 ± 0.7 |
| phosphine | C[C-]=C=C(C)C(=O)[PH3+] | 7.2 ± 0.6 | +6.7 ± 0.6 |
| phosphaethene | CC1=C=C(C)C(=O)CP1 | 8.9 ± 0.7 | -36.2 ± 0.6 |
| hydroxyborane | CC#C/C(C)=C/OBO | 14.7 ± 0.6 | -58.5 ± 0.6 |
| silane | CC#CC(C)([SiH3])C=O | 23.9 ± 0.6 | -29.4 ± 0.6 |
| furan | CC1=C=C(C)[C@H]2C=CO[C@H]2C1=O | 30.8 ± 0.5 | -6.1 ± 0.5 |
| hydrazine | CC(=C=O)/[C-]=C(/C)[NH2+]N | 30.9 ± 0.6 | +29.7 ± 0.6 |
| pyrrole | CC=C=C(C)C(=O)n1cccc1 | 37.6 ± 0.9 | -33.7 ± 0.8 |